Computed reactions, easiest found (gas phase, no zero-point energy; products apart; closed-shell steps only; machine-learned potential)

CCCC=O
  C=C.C=CO   Ea = 2.69 ± 0.01 eV, ΔE 1.51 ± 0.01 eV
  CC/C=C/O   Ea = 3.06 ± 0.01 eV, ΔE 0.37 ± 0.01 eV
  CC/C=C\O   Ea = 3.20 ± 0.01 eV, ΔE 0.37 ± 0.01 eV
  C=CC.C=O   Ea = 3.26 ± 0.01 eV, ΔE 1.36 ± 0.01 eV
  CCC=C=O.[H][H]   Ea = 3.52 ± 0.01 eV, ΔE 1.55 ± 0.01 eV
  CCC1CO1   Ea = 3.58 ± 0.09 eV, ΔE 0.95 ± 0.01 eV
  C[C@H]1C[C@@H]1O   Ea = 3.59 ± 0.01 eV, ΔE 0.80 ± 0.01 eV
  C=C=O.CC   Ea = 3.83 ± 0.01 eV, ΔE 0.91 ± 0.01 eV
  C=COCC   Ea = 3.92 ± 0.01 eV, ΔE 0.68 ± 0.01 eV
  OC1CCC1   Ea = 3.93 ± 0.01 eV, ΔE 0.62 ± 0.01 eV
  O=C1CCC1.[H][H]   Ea = 4.37 ± 0.01 eV, ΔE 1.50 ± 0.01 eV

* * *

CC(=O)OCC(=O)C(F)(F)F
  C=C1OCC(O)(C(F)(F)F)O1   Ea = 2.43 ± 0.03 eV, ΔE 0.70 ± 0.03 eV
  C=C=O.O=C(CO)C(F)(F)F   Ea = 3.14 ± 0.03 eV, ΔE 1.65 ± 0.03 eV
  C=C(O)OCC(=O)C(F)(F)F   Ea = 3.39 ± 0.03 eV, ΔE 1.22 ± 0.03 eV
  CC(=O)OC(=O)CC(F)(F)F   Ea = 3.78 ± 0.03 eV, ΔE -0.68 ± 0.03 eV
  C[C]O.O=CC(=O)C(F)(F)F   Ea = 4.28 ± 0.03 eV, ΔE 3.82 ± 0.03 eV